Easiest reactions found, calculated (gas phase, no zero-point energy; products apart; closed-shell steps only; machine-learned potential)

# COC(=O)CC(=O)OCC1CO1
→ [CH2-]/[O+]=C\COC(=O)CC(=O)OC: activation energy 244 ± 9 kJ/mol, ΔE 178 ± 2 kJ/mol
→ COC(=O)CC(=O)OCCC=O: activation energy 255 ± 9 kJ/mol, ΔE -97 ± 2 kJ/mol
→ COC(=O)CC(=O)OCC(C)=O: activation energy 257 ± 9 kJ/mol, ΔE -119 ± 2 kJ/mol
→ CO/C(O)=C/C(=O)OCC1CO1: activation energy 276 ± 2 kJ/mol, ΔE 36 ± 2 kJ/mol
→ COC(=O)/C=C(\O)OCC1CO1: activation energy 278 ± 2 kJ/mol, ΔE 37 ± 2 kJ/mol
→ COC(=O)CC(=O)O/C=C\CO: activation energy 282 ± 2 kJ/mol, ΔE -44 ± 2 kJ/mol
→ C=C1CO1.COC(=O)CC(=O)O: activation energy 356 ± 2 kJ/mol, ΔE 85 ± 2 kJ/mol

# CC(=O)CC(=O)OCC#N
→ C/C(O)=C\C(=O)OCC#N: activation energy 243 ± 3 kJ/mol, ΔE 18 ± 3 kJ/mol
→ CC1(O)CC(=O)OC=C=N1: activation energy 255 ± 3 kJ/mol, ΔE 176 ± 3 kJ/mol
→ C/C(O)=C/C(=O)OCC#N: activation energy 281 ± 3 kJ/mol, ΔE -15 ± 3 kJ/mol
→ C=C(O)CC(=O)OCC#N: activation energy 295 ± 3 kJ/mol, ΔE 47 ± 3 kJ/mol
→ CC(=O)C=C=O.N#CCO: activation energy 300 ± 3 kJ/mol, ΔE 132 ± 3 kJ/mol
→ CC1=CC(=O)OCC(=N)O1: activation energy 306 ± 3 kJ/mol, ΔE 38 ± 3 kJ/mol
→ C=O.[C-]#[N+]C(=O)CC(C)=O: activation energy 336 ± 3 kJ/mol, ΔE 208 ± 3 kJ/mol
→ C=C=NOC(=O)CC(C)=O: activation energy 339 ± 3 kJ/mol, ΔE 248 ± 3 kJ/mol

# COC(=O)C[N+](=O)[O-]
→ COC(=O)/C=[N+](/[O-])O: activation energy 249 ± 2 kJ/mol, ΔE 22 ± 2 kJ/mol
→ C=[N+]([O-])OC(=O)OC: activation energy 268 ± 2 kJ/mol, ΔE 66 ± 2 kJ/mol
→ CO/C(O)=C\[N+](=O)[O-]: activation energy 272 ± 3 kJ/mol, ΔE 101 ± 2 kJ/mol
→ COC(=O)CON=O: activation energy 279 ± 2 kJ/mol, ΔE 0 ± 2 kJ/mol
→ C=[N+]([O-])OC.O=C=O: activation energy 337 ± 2 kJ/mol, ΔE 19 ± 2 kJ/mol

# N#Cc1ccc(COC(=O)CCCO)cc1
→ C=C1C=CC(C#N)=CC1OC(=O)CCCO: activation energy 257 ± 5 kJ/mol, ΔE 133 ± 5 kJ/mol

# CC(=O)NCOC(=O)CP(C)(C)=O
→ C=NC(C)=O.CP(C)(=O)CC(=O)O: activation energy 161 ± 4 kJ/mol, ΔE 116 ± 4 kJ/mol
→ CC(=O)NCOC(=O)C=P(C)(C)O: activation energy 209 ± 4 kJ/mol, ΔE 90 ± 4 kJ/mol
→ CC(=O)NCO.CP(C)(=O)C=C=O: activation energy 298 ± 4 kJ/mol, ΔE 153 ± 4 kJ/mol
→ C.CP(C)(=O)CC(=O)OCN=C=O: activation energy 381 ± 4 kJ/mol, ΔE 93 ± 4 kJ/mol
→ C=[P+](C)[O-].CC(=O)NCOC(C)=O: activation energy 397 ± 4 kJ/mol, ΔE 190 ± 4 kJ/mol

# [N-]=[N+]=CCC(=O)OCBr
→ O=C(CC1N=N1)OCBr: activation energy 194 ± 9 kJ/mol, ΔE 20 ± 3 kJ/mol
→ N=N/C=C/C(=O)OCBr: activation energy 225 ± 3 kJ/mol, ΔE 11 ± 3 kJ/mol
→ C=C/N=N\C(=O)OCBr: activation energy 230 ± 3 kJ/mol, ΔE 50 ± 3 kJ/mol
→ O=C1CC=NN(Br)CO1: activation energy 287 ± 3 kJ/mol, ΔE 50 ± 3 kJ/mol

# COC(=O)CF
→ CO/C(O)=C\F: activation energy 313 ± 2 kJ/mol, ΔE 127 ± 2 kJ/mol
→ CO.O=C=CF: activation energy 334 ± 2 kJ/mol, ΔE 225 ± 2 kJ/mol
→ COC1(F)CO1: activation energy 369 ± 2 kJ/mol, ΔE 129 ± 2 kJ/mol
→ COCC(=O)F: activation energy 372 ± 2 kJ/mol, ΔE 18 ± 2 kJ/mol
→ OC1(CF)CO1: activation energy 385 ± 2 kJ/mol, ΔE 112 ± 2 kJ/mol
→ F.O=C1CCO1: activation energy 389 ± 2 kJ/mol, ΔE 27 ± 2 kJ/mol
→ C=O.O[C]CF: activation energy 437 ± 2 kJ/mol, ΔE 344 ± 2 kJ/mol

# [N-]=[N+]=NCC(=O)OCF
→ N#N.N=CC(=O)OCF: activation energy 176 ± 9 kJ/mol, ΔE -213 ± 3 kJ/mol
→ C=N/N=N\C(=O)OCF: activation energy 279 ± 3 kJ/mol, ΔE 83 ± 3 kJ/mol
→ N=N/N=C\C(=O)OCF: activation energy 283 ± 3 kJ/mol, ΔE 78 ± 3 kJ/mol

# COC(=O)C[Si](C)(C)C
→ CO.C[Si](C)(C)C=C=O: activation energy 309 ± 3 kJ/mol, ΔE 145 ± 3 kJ/mol
→ COC1(O)C[Si](C)(C)C1: activation energy 354 ± 3 kJ/mol, ΔE 129 ± 3 kJ/mol
→ C=[Si](C)C.COC(C)=O: activation energy 383 ± 3 kJ/mol, ΔE 230 ± 3 kJ/mol

# CC(=O)OCOC(=O)CO[N+](=O)[O-]
→ CC(=O)OCOC(=O)C=O.O=NO: activation energy 188 ± 4 kJ/mol, ΔE -52 ± 4 kJ/mol

# COCCOC(=O)C[SiH3]
→ C=COC.O=C(O)C[SiH3]: activation energy 236 ± 3 kJ/mol, ΔE 44 ± 3 kJ/mol
→ COCCO/C(O)=C/[SiH3]: activation energy 281 ± 3 kJ/mol, ΔE 97 ± 3 kJ/mol
→ COCCO.O=C=C[SiH3]: activation energy 307 ± 3 kJ/mol, ΔE 130 ± 3 kJ/mol
→ COCC=O.O[C]C[SiH3]: activation energy 437 ± 3 kJ/mol, ΔE 336 ± 3 kJ/mol

# O=C(O)CCC(=O)OCS
→ C=S.O=C(O)CCC(=O)O: activation energy 126 ± 3 kJ/mol, ΔE 78 ± 3 kJ/mol
→ O=C(O)CCC1(O)OCS1: activation energy 216 ± 3 kJ/mol, ΔE 89 ± 3 kJ/mol
→ OC1(O)CC=C(OCS)O1: activation energy 236 ± 3 kJ/mol, ΔE 148 ± 3 kJ/mol
→ OC1=CCC(O)(OCS)O1: activation energy 239 ± 3 kJ/mol, ΔE 158 ± 3 kJ/mol
→ O=C(CC=C(O)O)OCS: activation energy 332 ± 3 kJ/mol, ΔE 92 ± 3 kJ/mol